Calculated relative energies of isomers, kcal/mol (gas phase, electronic energies; best shapes found; machine-learned potential, ±0.6 kcal/mol)

isomer,energy
C[Si@@H](F)[C@@](C)(Br)C=S,0
CC(C)(Br)[SiH](F)C=S,8
C[Si@@H](Br)[C@](C)(F)C=S,21
CC(C)(F)[SiH](Br)C=S,27
C[Si@H](C=S)[C@@](C)(F)Br,52
C/[Si](=C/S)C(C)(F)Br,71

isomer,energy
CCCO[C@H](C)[C@H](N)C=N,0
CCCOC(C)/C(N)=C\N,0
CCCO[C@H](C)[C@@H](N)C=N,2